Calculated reactions (gas phase, electronic energies; closed-shell steps only)

CN(N)[CH2:1][O:2][NH2:3] → CN(N)[CH2:1][NH2+:3][O-:2] ([1,2] shift of a group): broken C1–O2; formed C1–N3; reaction energy 19 ± 1 kcal/mol, Ea = 56 ± 2 kcal/mol